Computed barriers and reaction energies (electronic energies, gas phase; products apart; closed-shell steps only)

CCC/C(C#[CH:1])=C(\C)[OH:2] → CCCC(=C=[CH2:1])C(C)=[O:2] ([1,5] hydrogen shift): broken O2–H3; formed C1–H3; barrier 38.3 ± 0.4 kcal/mol; reaction energy -9.3 ± 0.4 kcal/mol


C/C=C(\Br)[CH:1]([F:2])[CH2:3]C → C/C=C(Br)/[CH:1]=[CH:3]/C.[FH:2] (loss of hydrogen fluoride): broken C1–F2, C3–H4; formed F2–H4; barrier 62.5 ± 0.6 kcal/mol; reaction energy 9.9 ± 0.6 kcal/mol

C/[CH:1]=C(\Br)[CH:2](F)[CH2:3][CH3:4] → C[CH2:1]/C(Br)=[CH:2]/F.[CH2:3]=[CH2:4] (loss of ethylene): broken C2–C3, C4–H5; formed C1–H5; barrier 63.7 ± 0.6 kcal/mol; reaction energy 31.8 ± 0.6 kcal/mol

C/C=[C:1](\[Br:2])[CH:3](CC)[F:4] → C/C=[C:1](\[CH:3](CC)[Br:2])[F:4] (rearrangement): broken C1–Br2, C3–F4; formed C1–F4, Br2–C3; barrier 68.8 ± 0.6 kcal/mol; reaction energy 0.8 ± 0.6 kcal/mol

C/C=[C:1](\[Br:2])[CH:3](F)CC → CC=[C:1]=[C:3](F)CC.[BrH:2] (loss of hydrogen bromide): broken C1–Br2, C3–H4; formed Br2–H4; barrier 70.8 ± 0.6 kcal/mol; reaction energy 34.7 ± 0.6 kcal/mol

CC[CH:2](/C(Br)=C/[CH3:1])[F:3] → CC/[CH:2]=C(/Br)C=[CH2:1].[FH:3] (loss of hydrogen fluoride): broken C1–H4, C2–F3; formed F3–H4; barrier 76.3 ± 0.6 kcal/mol; reaction energy 14.3 ± 0.6 kcal/mol

C/[CH:1]=[C:2](\Br)C(F)C[CH3:3] → C[C@@H:1]1[C@@H:2](Br)[C@@H](F)C[CH2:3]1 (rearrangement): broken C3–H4; formed C1–C3, C2–H4; barrier 105.9 ± 0.6 kcal/mol; reaction energy -14.7 ± 0.6 kcal/mol


C=[C:1]1[C@H:2](N)[CH2:3][C@@:4]1(C)CF → C=[C:1]=[CH:2]N.C[C:4](CF)=[CH2:3] (retro-[2+2] cycloaddition): broken C1–C4, C2–C3; barrier 59.7 ± 0.6 kcal/mol; reaction energy 34.1 ± 0.6 kcal/mol

C=C1[C@H](N)[CH2:1][C@@:2]1(C)[CH2:3]F → C=C(C(N)[CH3:1])/[C:2](C)=[CH:3]/F (rearrangement): broken C1–C2, C3–H4; formed C1–H4; barrier 66.6 ± 2.1 kcal/mol; reaction energy -5.0 ± 0.7 kcal/mol

C=C1[C@](C)(CF)[CH2:3][C@H:1]1[NH2:2] → C=C(C(C)(CF)[CH3:3])[CH:1]=[NH:2] (rearrangement): broken C1–C3, N2–H4; formed C3–H4; barrier 89.3 ± 0.6 kcal/mol; reaction energy -9.1 ± 0.6 kcal/mol


O=C/C(Cl)=C1\[CH:1]=C[S:2][C:3]1(O)[OH:4] → O=C/C(Cl)=C(\[CH2:1]C=[S:2])[C:3](O)=[O:4] (rearrangement): broken S2–C3, O4–H5; formed C1–H5; barrier 34.8 ± 0.8 kcal/mol; reaction energy 0.7 ± 0.8 kcal/mol

O=C/C(Cl)=C1\C=C[S:1][C:2]1(O)[OH:3] → O=C/C(Cl)=C(\C=C/[SH:1])[C:2](O)=[O:3] (rearrangement): broken S1–C2, O3–H4; formed S1–H4; barrier 35.4 ± 0.8 kcal/mol; reaction energy -1.2 ± 0.8 kcal/mol

O=C/C(Cl)=C1\C=CS[C:1]1([OH:2])[OH:3] → O=C/C(Cl)=C1\C=CS[C:1]1=[O:3].[OH2:2] (loss of water): broken C1–O2, O3–H4; formed O2–H4; barrier 43.2 ± 0.8 kcal/mol; reaction energy -0.6 ± 0.8 kcal/mol

OC1(O)S[CH:2]=C/C1=C(/Cl)C=[O:1] → OC1(O)S[CH:2]2C=C1C(Cl)=C[O:1]2 (ring closure (ring of 6)): formed O1–C2; barrier 61.0 ± 0.8 kcal/mol; reaction energy 57.9 ± 0.8 kcal/mol

O=[CH:1]/C(Cl)=C1\C=[CH:2]SC1(O)O → O=[C:1]=C(Cl)C1=C[CH2:2]SC1(O)O ([1,5] hydrogen shift): broken C1–H3; formed C2–H3; barrier 79.3 ± 0.8 kcal/mol; reaction energy 5.5 ± 0.8 kcal/mol


CC1([N:2]([CH2:1]C)[OH:3])CC=NC1 → CC1(/[N:2]=[CH:1]/C)CC=NC1.[OH2:3] (loss of water): broken C1–H4, N2–O3; formed O3–H4; barrier 57.9 ± 0.7 kcal/mol; reaction energy -24.8 ± 0.7 kcal/mol

CCN(C1(C)CN=[CH:3][CH2:2]1)[OH:1] → CCN1C(C)([CH3:2])CN=[CH:3][O:1]1 (rearrangement): broken O1–H4, C2–C3; formed O1–C3, C2–H4; barrier 100.3 ± 0.7 kcal/mol; reaction energy -2.8 ± 0.7 kcal/mol


N[CH:4]1C(=[CH2:1])C(=O)C[CH2:2][CH2:3]1 → N/[CH:4]=C(/C(=O)C[CH:2]=[CH2:3])[CH3:1] (rearrangement): broken C2–H5, C3–C4; formed C1–H5; barrier 74.2 ± 0.6 kcal/mol; reaction energy 10.4 ± 0.6 kcal/mol

C=C1C(=O)CC[CH2:1][CH:2]1[NH2:3] → C=C1C(=O)CC[CH:1]=[CH:2]1.[NH3:3] (loss of ammonia): broken C1–H4, C2–N3; formed N3–H4; barrier 74.7 ± 0.6 kcal/mol; reaction energy 9.9 ± 0.6 kcal/mol

NC1CC[CH2:3]C(=O)[C:2]1=[CH2:1] → N[C@@H]1CC[C@@H:3]2C(=O)[C@:2]12[CH3:1] (rearrangement): broken C3–H4; formed C1–H4, C2–C3; barrier 83.6 ± 2.1 kcal/mol; reaction energy 23.0 ± 0.6 kcal/mol

C=[C:1]1C(=O)CCC[CH:2]1[NH2:3] → C=[CH:1]C(=O)CCC[CH:2]=[NH:3] (rearrangement): broken C1–C2, N3–H4; formed C1–H4; barrier 102.2 ± 0.6 kcal/mol; reaction energy 15.8 ± 0.6 kcal/mol

C=C1C(=O)CC[CH2:1][CH:2]1[NH2:3] → C=C(C(=O)CC[CH3:1])[CH:2]=[NH:3] (rearrangement): broken C1–C2, N3–H4; formed C1–H4; barrier 103.6 ± 0.6 kcal/mol; reaction energy 14.0 ± 0.6 kcal/mol